Computed reactions, easiest found (gas phase, electronic energies; reactants and products apart; closed-shell steps only; from a machine-learned potential)

Reactions of FC1(Cl)CC=C1Br
- C=C/C(Br)=C(/F)Cl: reaction energy -0.12 ± 0.02 eV, Ea = 1.76 ± 0.02 eV  (ring opening)
- FC1=C(Br)C(Cl)C1: reaction energy 0.02 ± 0.02 eV, Ea = 2.35 ± 0.02 eV  ([1,3] shift of a group)
- FC1CC(Cl)=C1Br: reaction energy -0.02 ± 0.02 eV, Ea = 2.88 ± 0.02 eV  ([1,3] shift of a group)
- Cl.FC1=CC=C1Br: reaction energy 2.49 ± 0.02 eV, Ea = 3.13 ± 0.02 eV  (loss of hydrogen chloride)
- F[C@]1(Br)[C@@H]2C[C@@]21Cl: reaction energy 0.99 ± 0.02 eV, Ea = 3.19 ± 0.02 eV
- ClC1=CC=C1Br.F: reaction energy 2.16 ± 0.02 eV, Ea = 3.52 ± 0.02 eV  (loss of hydrogen fluoride)

Reactions of C[C@H](O)[C@]1(N)C=CN1C
- C/N=C/C=C(/N)C(C)O: reaction energy -1.03 ± 0.03 eV, Ea = 0.75 ± 0.03 eV  (ring opening)

Reactions of C[SiH2]CN(C)C(C)OO
- CC=O.C[SiH2]CN(C)O: reaction energy -0.60 ± 0.03 eV, Ea = 1.77 ± 0.09 eV  (loss of acetaldehyde)
- C[SiH2]CN(C)C(C)=O.O: reaction energy -3.19 ± 0.03 eV, Ea = 2.14 ± 0.09 eV  (loss of water)

Reactions of C=C(Cl)CCCC1C=CC1
- C=C/C=C/CCCC(=C)Cl: reaction energy -0.52 ± 0.03 eV, Ea = 1.47 ± 0.03 eV  (ring opening)
- C=C(Cl)C[C@H]1C[C@@H]2C[C@H]1C2: reaction energy -0.64 ± 0.03 eV, Ea = 4.47 ± 0.03 eV

Reactions of COC/N=C(/C)N
- C=NC(C)=N.CO: reaction energy 1.03 ± 0.02 eV, Ea = 1.46 ± 0.02 eV  (loss of methanol)
- C=NC(C)N.C=O: reaction energy 1.14 ± 0.02 eV, Ea = 2.47 ± 0.02 eV  (loss of formaldehyde)
- CO/C=N/C(C)=N.[H][H]: reaction energy 1.10 ± 0.02 eV, Ea = 2.50 ± 0.02 eV  (loss of hydrogen)
- C=C(N)NCOC: reaction energy 0.53 ± 0.02 eV, Ea = 2.96 ± 0.02 eV  ([1,3] hydrogen shift)
- C=C([NH3+])[N-]COC: reaction energy 2.27 ± 0.02 eV, Ea = 3.44 ± 0.02 eV  ([1,3] hydrogen shift)

Reactions of C[C@H]1N=C[C@@H]1N.S=C1C2=C(B2)ON1Cl
- C[C@@H]1[C@@H](N)C=[N+]1[C@@]12[BH-]=C1C(=S)N(Cl)O2: reaction energy -0.33 ± 0.04 eV, Ea = 0.22 ± 0.04 eV  (addition)

Reactions of N[SiH2]CC/C=C\[SiH3]
- N[Si@H]1CCC[C@H]1[SiH3]: reaction energy -1.14 ± 0.02 eV, Ea = 2.36 ± 0.02 eV
- [SiH3]CC1CC[SiH2]N1: reaction energy -0.44 ± 0.02 eV, Ea = 2.40 ± 0.02 eV
- C=CC[SiH3].C=[SiH]N: reaction energy 1.73 ± 0.02 eV, Ea = 2.89 ± 0.02 eV
- N[SiH2]/C=C\CC[SiH3]: reaction energy 0.01 ± 0.02 eV, Ea = 3.21 ± 0.02 eV
- N[SiH2]C1CC=C[SiH2]1.[H][H]: reaction energy 0.33 ± 0.02 eV, Ea = 3.36 ± 0.02 eV  (loss of hydrogen)

Reactions of C=C(ON)N([SiH3])CC
- C=C=NCC.NO[SiH3]: reaction energy 0.70 ± 0.02 eV, Ea = 1.75 ± 0.02 eV
- C=C1ON[SiH2]N1CC.[H][H]: reaction energy 0.16 ± 0.02 eV, Ea = 1.89 ± 0.02 eV  (loss of hydrogen)
- C/C(=N/[SiH3])ON.C=C: reaction energy 0.50 ± 0.02 eV, Ea = 2.36 ± 0.02 eV  (loss of ethylene)